FC(F)(F)OCS with 16 partners: lowest computed barriers found (electronic energies, gas phase; relative to separate molecules; products apart, ions in contact; closed-shell steps only; machine-learned potential)

| partner | products | barrier (kJ/mol) | reaction energy (kJ/mol) |
|---|---|---|---|
| methylborane | CBOC(F)(F)F.CS | 126 ± 3 | -221 ± 3 |
| isoprene | CC(C)=CCSCOC(F)(F)F | 131 ± 4 | -93 ± 4 |
| formic acid | OC(O)SCOC(F)(F)F | 167 ± 3 | 5 ± 3 |
| 2-methoxybutadiene | C=CC(C)(OC)SCOC(F)(F)F | 135 ± 4 | -81 ± 4 |
| trimethylamine | CNC.CSCOC(F)(F)F | 268 ± 3 | -15 ± 3 |
| 1-methoxybutadiene | C/C=C/C(OC)SCOC(F)(F)F | 154 ± 4 | -79 ± 4 |
| methyl vinyl ether | COC(C)SCOC(F)(F)F | 141 ± 3 | -95 ± 3 |
| ozone | O=[S+]COC(F)(F)F.[O-]O | 54 ± 4 | -184 ± 9 |
| formonitrile oxide | O/N=C\SCOC(F)(F)F | 79 ± 3 | -139 ± 3 |
| water | F.OC(F)(F)OCS | 294 ± 2 | -6 ± 2 |
| hydroxylamine | OC(F)(F)F.ONCS | 188 ± 3 | -35 ± 3 |
| cyclopentadiene | FC(F)(F)OCSC1C=CCC1 | 115 ± 4 | -83 ± 4 |
| hydrogen fluoride | FCS.OC(F)(F)F | 150 ± 3 | 4 ± 2 |
| aniline | NC1(SCOC(F)(F)F)C=CCC=C1 | 169 ± 4 | 63 ± 4 |
| N,N-dimethylvinylamine | CC(SCOC(F)(F)F)N(C)C | 90 ± 4 | -87 ± 4 |
| dimethylamine | C[NH+](C)C[S-].OC(F)(F)F | 124 ± 3 | 35 ± 3 |